Computed reactions, easiest found (electronic energies, gas phase; products apart; closed-shell steps only; from a machine-learned potential, ±0.6 kcal/mol)

BC(=C)/C=C(/C)O

| product | reaction energy (kcal/mol) | barrier (kcal/mol) |
|---|---|---|
| B/C(C)=C/C(C)=O | -6.5 | 25.0 |
| BC(=C)C=C=O.C | 15.8 | 90.4 |

COC(F)OCNCO

| product | reaction energy (kcal/mol) | barrier (kcal/mol) |
|---|---|---|
| C=O.COC(F)OCN | 16.5 | 46.2 |
| C=NCO.COC(O)F | 15.6 | 46.8 |
| C=NCOC(F)OC.O | 15.4 | 58.6 |
| CF.O=COCNCO | 1.6 | 77.7 |

C[C@H]1C[C@@H]2CC[C@@H](F)[C@H]2S1

| product | reaction energy (kcal/mol) | barrier (kcal/mol) |
|---|---|---|
| C[C@H]1C[C@@H]2CC=C[C@H]2S1.F | 16.5 | 61.3 |